[R]CN=C=N with cyclopentadiene (addition): calculated barriers for 6 substituents R (gas phase, no zero-point energy; relative to separate molecules; lowest routes found; ±4 kJ/mol)

R = methylsulfonyl: C1=CCC=C1.CS(=O)(=O)CN=C=N → CS(=O)(=O)CN(C#N)C1CC=CC1

| R | barrier (kJ/mol) | reaction energy (kJ/mol) |
|---|---|---|
| methylsulfinyl | 160 | -72 |
| methoxymethyl | 144 | -79 |
| H | 139 | -83 |
| methylsulfonyl | 144 | -77 |
| trifluoromethoxy | 132 | -89 |
| bromo | 132 | -90 |